Calculated reactions, lowest barriers found (gas phase, electronic energies; ±0.7 kcal/mol)

Reactions of CC=C=C(N=O)/C(C)=N/C

| product | barrier (kcal/mol) | reaction energy (kcal/mol) |
|---|---|---|
| CC#C/C(N=O)=C(/C)NC | 36.3 | -7.4 |
| C/N=C(C)/C(=N/O)C1=CC1 | 50.0 | 3.2 |
| CN/C(C)=C(/N=O)C1=CC1 | 53.1 | 7.8 |
| C#CC(=N\OC)/C(C)=N/C | 66.9 | -4.0 |